Calculated reaction energies (gas phase, electronic energies; products apart; ±0.02 eV)

reaction, reaction energy (eV)
CCC(=C=O)CCl>>C=C(CC)C(=O)Cl,-0.56
CCC(=C=O)CCl>>C=C.OC#CCCl,2.55
CCC(=C=O)CCl>>OC1=C(CCl)CC1,0.41
C=C=C(C)C1(C#CSCl)OP1>>C=C=C(C)C(=O)C(=C=S)PCl,-2.40
C=C=C(C)C1(C#CSCl)OP1>>C=C=C(C)C1(C(Cl)=C=S)OP1,-0.59
CB(CBr)/N=C(\O)C=N>>CB(O)CBr.N#CC=N,0.14
CB(CBr)/N=C(\O)C=N>>CCB(Br)/N=C(\O)C=N,-0.73
CB(CBr)/N=C(\O)C=N>>CB(CBr)NC(O)=C=N,0.95
C[C@H]1S[C@H]1O[C@H](C)N>>CC(=S)COC(C)N,0.12
C[C@H]1S[C@H]1O[C@H](C)N>>C/C=C(/S)OC(C)N,0.15
C[C@H]1S[C@H]1O[C@H](C)N>>C=C[C@@H](S)O[C@H](C)N,0.29